Isomers by computed energy, kJ/mol (gas phase, no zero-point energy; best shapes found)

CC(=O)CCOCC(F)(F)F  0
CC(=O)CCOC(F)(F)CF  10 ± 3
C=C(O)CCOCC(F)(F)F  50 ± 3

---

CC(C)/C=C\C=C=O  0
CC(C)=CCC=C=O  3 ± 1
CC(C)C1C=CC1=O  6 ± 1
CC(C)C1=CC=C1O  205 ± 1

---

CSC(C)CC(C)=O  0
C=C(O)CC(C)SC  47 ± 2
C=C(CC(C)S)OC  83 ± 2

---

ClCSc1cccnc1  0
Cl[C@@H]1S[C@@]12C=CCN=C2  113 ± 3
ClCSC1C=C=CN=C1  322 ± 3
ClC1[SH+][C-]2C=CC1N=C2  367 ± 3

---

C=C=CN=C=S  0
C=C=CSC#N  19 ± 2
C#CCSC#N  27 ± 2
S=C=NC1=CC1  81 ± 2

---

C=C(C)C(=O)S  0
C=C(C)C(O)=S  5 ± 2
CC1(C)SC1=O  23 ± 2
CC1=C(S)OC1  142 ± 2
C=C1CC1(O)S  175 ± 2

---

CC/C(=N\C)C(N)C=S  0
C/N=C\[C@H](C)[C@H]1S[C@@H]1N  0
C/N=C1/[C@@H](N)[C@H](S)[C@H]1C  7 ± 3
CN[C@]1(C=N)[C@H](C)[C@H]1S  32 ± 3
CN[C][C@H](C)[C@@H](S)C=N  133 ± 3
C/[NH+]=C1/[C@@H](N)[C@H]([S-])[C@H]1C  141 ± 3

---

C=CC(C)(C)N  0
CC1NC1(C)C  31 ± 2
C=[C-]C(C)(C)[NH3+]  295 ± 2

---

C=C/C(C)=C(\C)Br  0
C=CC(=C)C(C)Br  6 ± 2
C=C[C@@]1(C)C[C@H]1Br  49 ± 2

---

O=C(P)SC/C=C/F  0
O=CCC(F)C(P)=S  21 ± 2
O=CC(F)CC(P)=S  29 ± 2
F[C@@H]1C[C@H]1O[C@H]1PS1  85 ± 2
F[C@@H]1C[C@H]1O[C@@H]1PS1  85 ± 2
F[C@@H]1C[C@H]1OC(P)=S  99 ± 2
F[C@@H]1C[C@H]1OC(=P)S  130 ± 2